[R]C1=CCC1 with formonitrile oxide ([3+2] cycloaddition): calculated barriers against R (gas phase, electronic energies; relative to separate molecules; lowest routes found; machine-learned potential, ±0.7 kcal/mol)

R = 4-methylphenyl: C#[N+][O-].Cc1ccc(C2=CCC2)cc1 → Cc1ccc([C@]23C=NO[C@H]2CC3)cc1

barrier, kcal/mol
C#[N+][O-].CS(=O)(=O)C1=CCC1 → CS(=O)(=O)[C@]12C=NO[C@H]1CC2: 10.3
C#[N+][O-].FC(F)C1=CCC1 → FC(F)[C@]12C=NO[C@H]1CC2: 11.6
C#[N+][O-].C1=C(c2ccncc2)CC1 → C1=NO[C@H]2CC[C@@]12c1ccncc1: 13.1
C#[N+][O-].Cc1ccc(C2=CCC2)cc1 → Cc1ccc([C@]23C=NO[C@H]2CC3)cc1: 13.6
C#[N+][O-].C=CC1=CCC1 → C=C[C@]12C=NO[C@H]1CC2: 14.1
C#[N+][O-].C=CCC1=CCC1 → C=CC[C@]12C=NO[C@H]1CC2: 14.2
C#[N+][O-].ClC1=CCC1 → Cl[C@]12C=NO[C@H]1CC2: 14.9
C#[N+][O-].CC(C)C1=CCC1 → CC(C)[C@]12C=NO[C@H]1CC2: 16.3
C#[N+][O-].C1=C(Oc2ccccc2)CC1 → C1=NO[C@H]2CC[C@@]12Oc1ccccc1: 16.7